Isomers by computed energy, kcal/mol (gas phase, electronic energies; best shapes found; ±0.6 kcal/mol)

CN/C=N\C1CC12CC2  0.0
CNCN/C=C/C1=CC1  14.0
CNC/N=C/CC1=CC1  17.5
CNCNC1CC12C=C2  43.7

CN(/C=C1\CS1)CF  0.0
CN(C#CCS)CF  12.7
CN([C]C1CS1)CF  24.5

FC1(CCl)C=CCO1  0.0
FCC1(Cl)C=CCO1  5.8
FC1(Cl)C=CCOC1  6.6
CC(F)(Cl)/C=C\C=O  6.8
FC1C=C(Cl)COC1  7.7
C=CCC(F)(Cl)C=O  10.8
F[C@@]12COC[C@@H]1[C@@H]2Cl  22.5

CC1=C(O)C(=S)NC1  0.0
Cc1c[nH]c(S)c1O  8.3
CC1CN=C(S)C1=O  9.7
CC1=C(O)C(S)=NC1  17.4
CC1C=NC(S)=C1O  23.1

CC1=CSCSC1=O  0.0
COC1=C=CSCS1  57.9
C=C=C(OC)SC=S  60.3

COCO/C(C)=[O+]\CB(O)O  0.0
COCO/C(C)=[O+]\B(O)CO  9.7
CC1([OH+]CB(O)O)COCO1  10.0
COCOC(C)/[O+]=C/B(O)O  27.0

CCOCC(=S)CC  0.0
CCC(=S)CCOC  0.6
C/C=C(\S)COCC  0.9

CN=C=C(F)C(N)=O  0.0
C/N=C1\OC(=N)C1F  7.7
CN=C=C(F)C(=N)O  11.8
C/N=C1/NC(O)=C1F  26.2
C=N[C]/C(F)=C(\N)O  28.1

CC(C)C(=O)CN  0.0
CC(C)/C(O)=C/N  6.0
CC(C)C(O)C=N  6.9
C[C@@H]1C[C@]1(O)CN  20.4

CNC(OC)C(=S)SCC#N  0.0
C=C=NSC(=S)C(NC)OC  31.3
C=C=NS/C(S)=C(/NC)OC  32.2